[R]C1CO1 with hydrazine: calculated barriers for 5 substituents R (gas phase, no zero-point energy; relative to separate molecules; closed-shell steps only; lowest routes found; ±0.5 kcal/mol)

R = cyano: N#CC1CO1.NN → N#CC(O)CNN

| R | barrier (kcal/mol) | reaction energy (kcal/mol) |
|---|---|---|
| cyano | 42.4 | -36.3 |
| oxiranyl | 47.3 | -35.6 |
| hydroxymethyl | 49.4 | -33.0 |
| methoxy | 40.5 | -37.4 |
| aminomethyl | 48.7 | -33.4 |